Calculated start, saddle point and product (gas phase, no zero-point energy; from a machine-learned potential, ±2 kcal/mol)

C[C@H]1N(N)SCO[C@]1(C)F → C[C@@H](N=[NH2+])[C@@](C)(F)OC[S-] (ring opening)

21
reactant, positions in Å
C -1.69 -0.53 -0.69
C -0.55 -0.11 0.22
N 0.48 -1.16 0.29
N -0.12 -2.43 0.53
S 1.62 -0.83 1.61
C 1.45 0.97 1.62
O 1.35 1.44 0.30
C 0.12 1.18 -0.29
C 0.34 1.27 -1.77
F -0.76 2.21 0.09
H -1.31 -0.90 -1.63
H -2.28 -1.31 -0.22
H -2.33 0.33 -0.87
H -0.96 0.11 1.22
H -0.31 -2.55 1.52
H 0.55 -3.13 0.25
H 2.37 1.37 2.05
H 0.60 1.29 2.22
H -0.61 1.32 -2.30
H 0.90 0.40 -2.11
H 0.91 2.17 -1.98

21
transition state, 40.1 kcal/mol above the reactant
C -1.89 -0.32 -0.62
C -0.52 -0.27 0.07
N 0.30 -1.39 -0.32
N -0.19 -2.53 0.21
S 2.03 -0.57 2.38
C 1.48 1.01 1.76
O 1.47 1.13 0.35
C 0.24 1.02 -0.28
C 0.50 1.22 -1.75
F -0.57 2.07 0.18
H -1.76 -0.44 -1.70
H -2.45 -1.18 -0.26
H -2.45 0.59 -0.42
H -0.70 -0.27 1.15
H -0.65 -2.46 1.11
H 0.47 -3.29 0.14
H 2.21 1.73 2.14
H 0.52 1.26 2.19
H -0.44 1.33 -2.28
H 1.04 0.36 -2.13
H 1.09 2.12 -1.87

21
product, +38.2 kcal/mol relative to the reactant
C -1.95 -0.39 -0.57
C -0.53 -0.33 -0.00
N 0.26 -1.42 -0.53
N 0.10 -2.50 0.23
S 1.46 -0.49 2.60
C 1.33 1.10 1.78
O 1.40 1.10 0.37
C 0.20 0.98 -0.32
C 0.50 1.20 -1.77
F -0.65 2.00 0.12
H -1.93 -0.33 -1.65
H -2.41 -1.33 -0.28
H -2.54 0.44 -0.18
H -0.61 -0.41 1.09
H -0.01 -2.34 1.23
H 0.76 -3.23 0.01
H 2.20 1.66 2.13
H 0.44 1.62 2.13
H -0.42 1.23 -2.35
H 1.13 0.40 -2.13
H 1.02 2.15 -1.87

Bond lengths, start to saddle to product (Å; atoms in order): N3–S5 1.77, 3.31, 3.48